Computed activation energies (gas phase, no zero-point energy; relative to separate molecules; closed-shell steps only; from a machine-learned potential)

**NC(=O)C/C=C\O**
* N[C@@]1(O)C[C@@H]1C=O, activation energy 32.1 ± 0.5 kcal/mol
* NC1(O)CC=CO1, activation energy 37.8 ± 0.5 kcal/mol
* N.O=C1CC=CO1, activation energy 42.5 ± 0.5 kcal/mol
* NC(=O)CCC=O, activation energy 44.6 ± 0.5 kcal/mol
* N=C(O)C/C=C\O, activation energy 46.9 ± 0.5 kcal/mol
* N/C(O)=C\C=C/O, activation energy 67.6 ± 0.5 kcal/mol
* C=CCO.N=C=O, activation energy 69.2 ± 0.5 kcal/mol

**CC(=O)C=O.S**
* CC(O)(S)C=O, activation energy 31.8 ± 0.4 kcal/mol
* C[C@@]1(S)O[C@@H]1O, activation energy 32.4 ± 0.5 kcal/mol
* CC(=O)C(O)S, activation energy 36.7 ± 0.4 kcal/mol
* C/C(=C/O)OS, activation energy 40.7 ± 2.0 kcal/mol
* CC=O.O=CS, activation energy 61.3 ± 0.4 kcal/mol

**O=CCS**
* OC1CS1, activation energy 40.4 ± 0.3 kcal/mol
* O=C1CS1.[H][H], activation energy 64.5 ± 0.3 kcal/mol
* C=S.[C-]#[O+].[H][H], activation energy 65.1 ± 0.3 kcal/mol
* O/C=C/S, activation energy 66.9 ± 0.3 kcal/mol
* SC1CO1, activation energy 72.7 ± 0.3 kcal/mol
* C=O.C=S, activation energy 73.6 ± 2.0 kcal/mol

**C=CN(C)C.COC(C)=O**
* C=C(OC)OC(C)N(C)C, activation energy 36.3 ± 0.7 kcal/mol
* C=C(OC)OCCN(C)C, activation energy 60.9 ± 0.7 kcal/mol
* COCC(C(C)=O)N(C)C, activation energy 66.2 ± 0.7 kcal/mol
* CC(=O)OCC(C)N(C)C, activation energy 72.5 ± 0.7 kcal/mol
* C=C(N(C)C)C(C)(O)OC, activation energy 80.0 ± 0.7 kcal/mol
* C=CN(C)CC(C)(O)OC, activation energy 82.5 ± 0.7 kcal/mol
* COC(=O)CCCN(C)C, activation energy 89.1 ± 0.8 kcal/mol

**C(=C\C1CC1)/CCc1ccccc1**
* C1=CC2=CCC[C@@H](C3CC3)[C@H]2C=C1, activation energy 72.2 ± 0.5 kcal/mol

**C/C(=C/N)CP.C=CC(Cl)=C=O**
* CC(C=N)(CP)CCC(Cl)=C=O, activation energy 28.0 ± 0.8 kcal/mol
* C=C[C@@](Cl)(C=O)[C@H](N)C(=C)CP, activation energy 32.8 ± 0.9 kcal/mol
* C/C(=C\P)C(N)CCC(Cl)=C=O, activation energy 40.4 ± 0.8 kcal/mol
* C=C[C@@H](Cl)C(=O)[C@](C)(C=N)CP, activation energy 42.0 ± 0.8 kcal/mol
* C/C(=C/NC/C=C(/Cl)C=O)CP, activation energy 47.2 ± 0.8 kcal/mol